Calculated reactions, lowest barriers found (gas phase, electronic energies; products apart; closed-shell steps only)

C=CCS[SiH](C)/N=C/O
1. C=CCS[SiH](C)NC=O; barrier 35.3 ± 0.6 kcal/mol, reaction energy -10.9 ± 0.6 kcal/mol

CN1NC1C=O
1. C/N=[NH+]/C=C\[O-]; barrier 38.5 ± 2.0 kcal/mol, reaction energy -5.8 ± 0.4 kcal/mol
2. C=NN/C=C\O; barrier 40.4 ± 0.5 kcal/mol, reaction energy -8.8 ± 0.4 kcal/mol
3. CN(C=N)C=O; barrier 43.6 ± 2.1 kcal/mol, reaction energy -54.3 ± 0.4 kcal/mol
4. C/N=[NH+]\C=C\[O-]; barrier 46.2 ± 0.4 kcal/mol, reaction energy -5.5 ± 0.4 kcal/mol
5. CN1N/C1=C/O; barrier 78.5 ± 0.5 kcal/mol, reaction energy 19.4 ± 0.4 kcal/mol

C#CC1CC1(C)C
1. C=C=CCC(=C)C; barrier 42.3 ± 0.3 kcal/mol, reaction energy -4.7 ± 0.3 kcal/mol
2. C=C1[C@@H]2[C@@H]1C2(C)C; barrier 91.6 ± 2.0 kcal/mol, reaction energy 11.3 ± 0.3 kcal/mol

O[C@H]1[C@H](F)C[C@@H]1O
1. F.OC1=CCC1O; barrier 67.2 ± 0.5 kcal/mol, reaction energy 14.7 ± 0.5 kcal/mol
2. F.O[C@H]1C=C[C@@H]1O; barrier 67.9 ± 0.5 kcal/mol, reaction energy 20.2 ± 0.5 kcal/mol
3. O.O[C@@H]1C=C[C@H]1F; barrier 75.0 ± 0.5 kcal/mol, reaction energy 19.6 ± 0.5 kcal/mol
4. O.OC1=CCC1F; barrier 75.3 ± 0.5 kcal/mol, reaction energy 15.0 ± 0.5 kcal/mol
5. C[C@@H](F)[C@H](O)C=O; barrier 78.9 ± 0.5 kcal/mol, reaction energy -13.9 ± 0.5 kcal/mol
6. O=CCC(F)CO; barrier 80.4 ± 0.5 kcal/mol, reaction energy -11.3 ± 0.5 kcal/mol
7. O=CC(F)CCO; barrier 81.1 ± 0.5 kcal/mol, reaction energy -7.9 ± 0.5 kcal/mol
8. OC(O)[C@@H]1C[C@H]1F; barrier 89.2 ± 0.5 kcal/mol, reaction energy 0.4 ± 0.5 kcal/mol

CCC(C)(ON=S)C(=O)F
1. C=C(CC)C(=O)F.O=NS; barrier 45.0 ± 0.7 kcal/mol, reaction energy 11.8 ± 0.7 kcal/mol
2. C/C=C(\C)C(=O)F.O=NS; barrier 45.2 ± 0.7 kcal/mol, reaction energy 9.0 ± 0.7 kcal/mol
3. C/C=C(/C)C(=O)F.O=NS; barrier 46.2 ± 0.7 kcal/mol, reaction energy 11.2 ± 0.7 kcal/mol
4. C=C(CC)C(=O)F.ON=S; barrier 49.1 ± 2.1 kcal/mol, reaction energy 15.3 ± 0.7 kcal/mol
5. CC/C(C)=C(/F)OSN=O; barrier 52.4 ± 0.7 kcal/mol, reaction energy 28.4 ± 0.7 kcal/mol
6. CC/C(C)=C(\F)OSN=O; barrier 52.8 ± 0.7 kcal/mol, reaction energy 28.8 ± 0.7 kcal/mol

CC1=C=N[C@@H]2C=C[C@]12C
1. C[C@]1(C#N)[C@H]2C=C[C@]21C; barrier 5.7 ± 2.1 kcal/mol, reaction energy -49.5 ± 2.1 kcal/mol
2. CC1=C(C)C2=NC2C=C1; barrier 14.6 ± 2.1 kcal/mol, reaction energy -52.5 ± 2.1 kcal/mol